Calculated relative energies of isomers, kJ/mol (gas phase, electronic energies; best shapes found; machine-learned potential, ±3 kJ/mol)

C=C(F)[C@@]12C(=O)[C@H]1C2=S  0
O=C=CC(=S)C1=C(F)C1  37
O=C=C/C(S)=C1C=C/1F  100
O=C=C=C(S)C1=C(F)C1  114
O=C1[C@@H]2C(=S)[C@@]23C[C@@]13F  133